Calculated reaction energies (electronic energies, gas phase; closed-shell steps only; ±0.6 kcal/mol)

From CC(=O)CC1=CC1Cc1ccccc1
- C[C@@H]1C=C2[C@@H](Cc3ccccc3)[C@H]2O1: reaction energy 19 kcal/mol